Computed reactions, easiest found (gas phase, electronic energies; products apart; closed-shell steps only; from a machine-learned potential)

FCCCBr
→ Br.C=CCF: Ea = 260 ± 2 kJ/mol   reaction energy 96 ± 2 kJ/mol
→ C=CCBr.F: Ea = 265 ± 2 kJ/mol   reaction energy 58 ± 1 kJ/mol
→ CC(Br)CF: Ea = 307 ± 2 kJ/mol   reaction energy -6 ± 1 kJ/mol
→ C=C.FCBr: Ea = 349 ± 2 kJ/mol   reaction energy 126 ± 2 kJ/mol
→ BrC1CC1.F: Ea = 378 ± 2 kJ/mol   reaction energy 91 ± 1 kJ/mol
→ CC(F)CBr: Ea = 393 ± 2 kJ/mol   reaction energy -11 ± 1 kJ/mol
→ C=CBr.CF: Ea = 403 ± 8 kJ/mol   reaction energy 124 ± 1 kJ/mol


CCC(Br)CCl
→ Br.C/C=C/CCl: Ea = 231 ± 2 kJ/mol   reaction energy 90 ± 2 kJ/mol
→ Br.CC/C=C\Cl: Ea = 249 ± 2 kJ/mol   reaction energy 94 ± 2 kJ/mol
→ C=C(Br)CC.Cl: Ea = 277 ± 2 kJ/mol   reaction energy 81 ± 2 kJ/mol
→ CC(CCl)CBr: Ea = 300 ± 2 kJ/mol   reaction energy 1 ± 2 kJ/mol
→ CCCC(Cl)Br: Ea = 360 ± 2 kJ/mol   reaction energy 17 ± 2 kJ/mol
→ C=C.ClCCBr: Ea = 471 ± 2 kJ/mol   reaction energy 120 ± 2 kJ/mol


N=C(N=C=O)C1=CN1
→ N#CC1=CN1.N#CO: Ea = 181 ± 2 kJ/mol   reaction energy 138 ± 2 kJ/mol
→ N/C(N=C=O)=C1C=N/1: Ea = 181 ± 2 kJ/mol   reaction energy -55 ± 2 kJ/mol
→ N=C1N(C=O)C12C=N2: Ea = 208 ± 2 kJ/mol   reaction energy 72 ± 2 kJ/mol


C=CCCCBr
→ Br.C=CCC=C: Ea = 244 ± 2 kJ/mol   reaction energy 93 ± 2 kJ/mol
→ Br.C1C[C@H]2C[C@@H]12: Ea = 246 ± 2 kJ/mol   reaction energy 140 ± 2 kJ/mol
→ C=CBr.C=CC: Ea = 252 ± 2 kJ/mol   reaction energy 112 ± 2 kJ/mol
→ C=C.C=CCBr: Ea = 281 ± 9 kJ/mol   reaction energy 113 ± 2 kJ/mol
→ C=CCC(C)Br: Ea = 288 ± 2 kJ/mol   reaction energy -7 ± 2 kJ/mol
→ BrC1CCCC1: Ea = 319 ± 2 kJ/mol   reaction energy -71 ± 2 kJ/mol
→ C/C=C/CCBr: Ea = 346 ± 2 kJ/mol   reaction energy -6 ± 2 kJ/mol
→ C=CC=C.CBr: Ea = 399 ± 9 kJ/mol   reaction energy 91 ± 2 kJ/mol
→ C[C@@H]1CC[C@@H]1Br: Ea = 407 ± 2 kJ/mol   reaction energy 6 ± 2 kJ/mol